Computed reactant, transition state and product (gas phase, no zero-point energy; ±2 kJ/mol)

C[C@@H](N)S[C@H](C)Br → Br.C=CSC(C)N (loss of hydrogen bromide)

Start (Å)
C -0.2 -1.9 -0.7
C 0.4 -1.2 0.6
N 1.5 -2.0 1.1
S 0.9 0.5 0.3
C -0.6 1.3 -0.1
C -0.4 2.8 -0.4
Br -2.0 1.2 1.4
H -1.0 -1.3 -1.1
H -0.5 -2.9 -0.5
H 0.6 -1.9 -1.5
H -0.4 -1.2 1.3
H 2.2 -2.0 0.4
H 1.8 -1.6 1.9
H -1.2 0.8 -0.9
H -1.3 3.3 -0.7
H 0.3 2.8 -1.3
H 0.1 3.3 0.4

Saddle point (Å), 160 kJ/mol above the start
C 0.2 -2.0 -0.9
C 0.3 -1.1 0.4
N 1.1 -1.8 1.4
S 1.1 0.6 0.0
C -0.2 1.3 -0.7
C -0.5 2.7 -0.5
Br -1.9 1.4 1.9
H -0.4 -1.5 -1.6
H -0.3 -2.9 -0.6
H 1.2 -2.2 -1.3
H -0.6 -0.9 0.8
H 2.1 -2.0 1.1
H 1.1 -1.3 2.3
H -1.0 0.7 -1.0
H -1.1 2.5 0.5
H -1.2 3.1 -1.2
H 0.4 3.3 -0.3

Product (Å), 77 kJ/mol from the start
C 0.2 -1.9 -0.9
C 0.3 -1.1 0.4
N 1.1 -1.8 1.4
S 1.1 0.6 0.0
C -0.2 1.4 -0.8
C -0.3 2.7 -0.9
Br -2.1 1.4 2.4
H -0.4 -1.4 -1.6
H -0.3 -2.8 -0.6
H 1.2 -2.1 -1.3
H -0.6 -0.9 0.8
H 2.0 -2.0 1.0
H 1.2 -1.2 2.2
H -0.9 0.7 -1.3
H -1.4 1.9 1.2
H -1.1 3.2 -1.5
H 0.4 3.4 -0.4

Changing bonds at start, saddle and product (Å; atoms numbered as listed): C5–Br7 1.98, 3.14, 3.73; C6–H15 1.09, 1.22, 2.52; Br7–H15 2.98, 2.00, 1.42